Isomers, calculated energies in kcal/mol (gas phase, electronic energies; best shapes found; from a machine-learned potential)

| isomer | energy |
|---|---|
| CC(=O)OCCCC=O | 0.0 |
| CC(=O)OCC/C=C/O | 8.4 ± 0.4 |
| CC1(O)OC=CCCO1 | 17.4 ± 0.4 |
| C=C(O)OCCCC=O | 26.6 ± 0.4 |

| isomer | energy |
|---|---|
| CC1ON=C(CN)CN1C | 0.0 |
| C/C=N/CC(C)(CN)N=O | 15.7 ± 0.7 |
| C[C@H]1ON[C@]2(CN2)CN1C | 22.3 ± 0.7 |
| C/C=[N+](\C)[CH-]/C(CN)=N\O | 35.7 ± 0.7 |